Computed activation energies (electronic energies, gas phase; machine-learned potential, ±3 kJ/mol)

reaction, barrier (kJ/mol)
NC(=O)CC(Br)C(F)(F)F >> N=C(O)CC(Br)C(F)(F)F  196
NC(=O)CC(Br)C(F)(F)F >> N/C(O)=C\C(Br)C(F)(F)F  255
NC(=O)CC(Br)C(F)(F)F >> Br.NC(=O)/C=C/C(F)(F)F  266
NC(=O)CC(Br)C(F)(F)F >> N[C@@]1(O)C[C@]1(Br)C(F)(F)F  271
NC(=O)CC(Br)C(F)(F)F >> C=CC(F)(F)F.NC(=O)Br  298
NC(=O)CC(Br)C(F)(F)F >> NC(=O)CC(F)C(F)(F)Br  299
NC(=O)CC(Br)C(F)(F)F >> F.NC(=O)CC(Br)=C(F)F  334
NC(=O)CC(Br)C(F)(F)F >> CC(Br)C(F)(F)F.N=C=O  359